Easiest reactions found, calculated (gas phase, no zero-point energy; products apart; closed-shell steps only; ±0.6 kcal/mol)

reaction, barrier, reaction energy (kcal/mol)
CC(C)C(CN)CO>>C=C(CO)C(C)C.N  71  14
CC(C)C(CN)CO>>C=C(CN)C(C)C.O  75  11
CC(C)C(CN)CO>>C=O.CC(C)CCN  92  20
CC(C)C(CN)CO>>C.C/C=C/CO.C=N  101  42
CC(C)C(CN)CO>>C=CCN.CC(C)O  106  22